Computed reactant, transition state and product (gas phase, electronic energies; ±0.4 kcal/mol)

C=CC(C)/C(C=O)=C/C → C=CC1(C=O)[C@@H](C)[C@@H]1C

Start (Å)
C 1.64 -1.82 1.76
C 0.55 -1.49 1.08
C -0.05 -0.10 1.04
C -1.52 -0.16 1.44
C 0.20 0.51 -0.32
C 1.56 1.06 -0.52
O 2.38 1.13 0.36
C -0.73 0.55 -1.30
C -0.60 1.09 -2.69
H 2.01 -2.84 1.75
H 2.18 -1.09 2.33
H 0.02 -2.23 0.49
H 0.49 0.51 1.76
H -1.61 -0.51 2.46
H -1.99 0.82 1.36
H -2.08 -0.85 0.81
H 1.81 1.41 -1.53
H -1.71 0.15 -1.07
H 0.37 1.52 -2.91
H -1.36 1.86 -2.86
H -0.79 0.29 -3.41

Saddle point (Å), 62.2 kcal/mol above the start
C 1.18 -1.52 -0.17
C 0.12 -1.21 0.70
C -0.22 0.14 1.25
C -1.59 0.17 1.91
C -0.06 0.93 -0.03
C 1.13 1.78 -0.12
O 1.96 1.91 0.76
C -0.63 0.44 -1.20
C 0.18 0.08 -2.28
H 1.35 -2.57 -0.37
H 2.08 -0.91 -0.09
H -0.71 -1.92 0.68
H 0.55 0.51 1.92
H -1.62 -0.52 2.75
H -1.82 1.17 2.27
H -2.37 -0.12 1.20
H 1.20 2.38 -1.05
H -1.58 -0.08 -1.12
H 1.14 0.56 -2.41
H -0.26 -0.34 -3.18
H 0.74 -1.07 -1.36

Product (Å), 5.7 kcal/mol from the start
C 1.82 -1.50 0.34
C 0.42 -0.97 0.23
C -0.16 -0.02 1.21
C -1.57 -0.18 1.71
C 0.10 0.48 -0.20
C 1.26 1.40 -0.36
O 2.16 1.52 0.44
C -1.02 0.70 -1.15
C -0.86 0.79 -2.48
H 1.83 -2.38 0.98
H 2.48 -0.76 0.78
H -0.30 -1.66 -0.21
H 0.55 0.38 1.92
H -1.58 -0.83 2.59
H -2.01 0.77 1.99
H -2.21 -0.65 0.96
H 1.24 2.01 -1.28
H -2.01 0.83 -0.73
H 0.10 0.66 -2.95
H -1.70 0.99 -3.12
H 2.22 -1.78 -0.63

Changing bonds at start, saddle and product (Å; atoms numbered as listed): C9-H21 1.09, 1.57, 4.41; C1-H21 6.09, 1.35, 1.09; C2-C5 2.46, 2.27, 1.55